Calculated reaction path (gas phase, no zero-point energy; from a machine-learned potential, ±0.7 kcal/mol)

C#C[SiH](C)C(C)(C)OC=O → C#C[SiH](C)C(=C)C.O=CO (loss of formic acid)

22
reactant, positions in Å
C 1.3 -0.1 3.1
C 1.2 0.1 1.9
Si 1.0 0.4 0.1
C 0.9 2.3 -0.1
C -0.6 -0.4 -0.4
C -0.6 -0.7 -1.9
C -1.8 0.6 -0.1
O -1.0 -1.6 0.3
C -0.0 -2.5 0.4
O 1.1 -2.4 0.0
H 1.4 -0.3 4.2
H 2.2 -0.1 -0.6
H 0.7 2.5 -1.1
H 0.1 2.7 0.5
H 1.9 2.7 0.2
H -1.6 -1.1 -2.3
H 0.2 -1.4 -2.2
H -0.4 0.3 -2.5
H -1.7 1.5 -0.7
H -2.7 0.1 -0.4
H -1.8 0.8 1.0
H -0.5 -3.4 0.9

22
transition state, 46.5 kcal/mol above the reactant
C 0.7 0.6 3.3
C 0.8 0.6 2.1
Si 1.0 0.7 0.3
C 1.0 2.5 -0.2
C -0.5 -0.1 -0.5
C -0.4 -0.4 -1.9
C -1.9 -0.0 0.1
O 0.0 -1.8 0.6
C 0.1 -2.8 -0.1
O 0.5 -2.8 -1.4
H 0.6 0.6 4.4
H 2.2 -0.0 -0.1
H 1.1 2.6 -1.3
H 0.1 3.0 0.2
H 1.9 3.0 0.3
H -1.4 -0.5 -2.4
H 0.0 -1.5 -1.7
H 0.4 0.1 -2.4
H -2.3 1.0 -0.0
H -2.6 -0.7 -0.3
H -1.8 -0.2 1.2
H -0.1 -3.8 0.3

22
product, 8.0 kcal/mol relative to the reactant
C 1.3 0.1 2.6
C 1.2 0.4 1.5
Si 1.0 1.0 -0.3
C 0.9 2.9 -0.3
C -0.5 0.2 -1.0
C -0.4 -0.5 -2.1
C -1.8 0.4 -0.3
O -1.2 -2.5 1.5
C -0.3 -3.1 1.1
O 0.4 -2.8 0.0
H 1.3 -0.2 3.6
H 2.2 0.5 -1.0
H 0.8 3.2 -1.3
H 0.0 3.2 0.3
H 1.8 3.3 0.2
H -1.3 -0.9 -2.6
H 0.0 -2.1 -0.4
H 0.5 -0.6 -2.6
H -2.0 1.5 -0.1
H -2.7 -0.0 -0.8
H -1.8 -0.0 0.7
H 0.2 -3.9 1.7

Bond lengths, start to saddle to product (Å; atoms in order): C5–O8 1.47, 2.15, 3.70; C6–H17 1.09, 1.25, 2.35; O10–H17 2.59, 1.39, 0.97